Calculated reactions (gas phase, no zero-point energy; machine-learned potential, ±0.6 kcal/mol)

reactant: BC/C(=C(\C)N=[CH2:2])[CH3:1]
product: BCC(/C(C)=N\[CH3:2])=[CH2:1]
bonds: broken C1-H3; formed C2-H3
reaction energy: 3 kcal/mol
barrier: 39 kcal/mol

reactant: C=N/C(=[C:2](\C)C[BH2:1])[CH3:3]
product: C=NC([CH:2](C)C[BH2:1])=[CH2:3]
bonds: broken B1-H4, C3-H5; formed B1-H5, C2-H4
reaction energy: 5 kcal/mol
barrier: 49 kcal/mol

reactant: C=N/[C:4](C)=[C:2](/C[BH2:1])[CH3:3]
product: C=[N+]=[C:4](C)[BH2-:1]C[CH:2]=[CH2:3]
bonds: broken C2-C4, C3-H5; formed B1-C4, C2-H5
reaction energy: 19 kcal/mol
barrier: 77 kcal/mol